Lowest calculated barriers found (gas phase, no zero-point energy; relative to separate molecules; from a machine-learned potential)

reaction, barrier, reaction energy (kcal/mol)
C[C@]1(Cl)/C(=N/[SiH3])[C@H]1F>>C/C(Cl)=C(\CF)N=[SiH2],38 ± 2,-11 ± 1
CCOC(C)N.O=C=NC(=O)N=O>>CCO[C@H](C)N[C@@](O)(N=O)N=C=O,26 ± 1,-12 ± 1
CCOC(C)N.O=C=NC(=O)N=O>>CCOC(N)C/C(O)=N\C(=O)N=O,87 ± 2,-7 ± 2
C[Si](C)(S)CN.F[C]C1=CC1>>C[Si@](S)(CN)C[C@H](F)C1=CC1,11 ± 1,-77 ± 1